Calculated reactions, lowest barriers found (gas phase, electronic energies; reactants and products apart; closed-shell steps only)

**C=CC(C)CC.N#CCSCl**
→ CCC(C)CCN=C=CSCl: Ea = 40.8 ± 0.8 kcal/mol; energy change -0.9 ± 0.8 kcal/mol  (addition)
→ CC[C@H](C)[C@H]1CSC=C=N1.Cl: Ea = 51.8 ± 0.8 kcal/mol; energy change 18.2 ± 0.8 kcal/mol
→ C=CC(C)CC.N=C=CSCl: Ea = 58.5 ± 0.8 kcal/mol; energy change 20.0 ± 0.8 kcal/mol  (hydrogen shift, carried by another molecule)
**C/C(N)=C(/C)CC(C)C**
→ C=C(C)C(=C)N.CCC: Ea = 72.9 ± 2.1 kcal/mol; energy change 21.5 ± 0.6 kcal/mol
→ CC(=N)C(C)CC(C)C: Ea = 75.0 ± 0.6 kcal/mol; energy change -3.0 ± 0.6 kcal/mol
→ C=C([NH3+])[C-](C)CC(C)C: Ea = 76.0 ± 0.6 kcal/mol; energy change 65.2 ± 0.6 kcal/mol  ([1,3] hydrogen shift)
→ C[C-]1C[C@H](C)C[C@]1(C)[NH3+]: Ea = 105.0 ± 0.6 kcal/mol; energy change 74.3 ± 0.6 kcal/mol
**C=C(O)N=C=N.CNOC(N)=S**
→ CNOC1(N)CC(O)=NC(=N)S1: Ea = 16.9 ± 0.9 kcal/mol; energy change -27.7 ± 0.8 kcal/mol  ([4+2] cycloaddition)
**CC/C(C)=C(\S)NCl**
→ C=C(CC)C(=N)S.Cl: Ea = 26.4 ± 0.6 kcal/mol; energy change -15.7 ± 0.6 kcal/mol  (loss of hydrogen chloride)
→ CCC(C)(Cl)C(=N)S: Ea = 31.2 ± 2.1 kcal/mol; energy change -34.1 ± 0.6 kcal/mol  ([1,3] shift of a group)
→ CC/C(C)=C(\[S-])[NH2+]Cl: Ea = 33.6 ± 0.6 kcal/mol; energy change 26.4 ± 0.6 kcal/mol  ([1,3] hydrogen shift)
→ CCC(C)=C=NCl.S: Ea = 59.5 ± 0.6 kcal/mol; energy change 22.4 ± 0.6 kcal/mol  (loss of hydrogen sulfide)
**C=NNPNC.O=C(Br)C#CO**
→ Br.C=NN(PNC)C(=O)C#CO: Ea = 13.9 ± 0.9 kcal/mol; energy change -9.6 ± 0.9 kcal/mol
→ C=NN(PNC)C(O)(Br)C#CO: Ea = 43.4 ± 0.8 kcal/mol; energy change -4.8 ± 0.8 kcal/mol  (addition)
**CC[C@H]1C[C@H](F)CO1**
→ CCC1CC=CO1.F: Ea = 63.2 ± 0.6 kcal/mol; energy change 11.1 ± 0.6 kcal/mol  (loss of hydrogen fluoride)
→ CCC1C=CCO1.F: Ea = 63.6 ± 0.6 kcal/mol; energy change 14.7 ± 0.6 kcal/mol  (loss of hydrogen fluoride)
→ C/C=C/CC(F)CO: Ea = 68.9 ± 0.6 kcal/mol; energy change 9.2 ± 0.6 kcal/mol
→ CC[C@H]1CC[C@H](F)O1: Ea = 75.2 ± 0.6 kcal/mol; energy change -9.3 ± 0.6 kcal/mol
→ CC/C=C/C(F)CO: Ea = 79.4 ± 0.6 kcal/mol; energy change 10.3 ± 0.6 kcal/mol
→ CC[C@@H]1OCC[C@H]1F: Ea = 87.2 ± 0.6 kcal/mol; energy change 0.2 ± 0.6 kcal/mol
→ CCCCC(F)C=O: Ea = 93.4 ± 2.1 kcal/mol; energy change 3.1 ± 0.6 kcal/mol
→ C=C(F)CC(O)CC: Ea = 96.0 ± 0.6 kcal/mol; energy change 7.5 ± 0.6 kcal/mol